Loss of formaldehyde, calculated reaction energy and barrier (gas phase, no zero-point energy; products apart; closed-shell steps only; ±0.6 kcal/mol)

(reaction energy, barrier; kcal/mol)
C=C1NC=CC1(C)CO → C=O.Cc1cc[nH]c1C: +1, 29
CC[C@@](C)(NCO)[C@H](C)N → C=O.CC[C@@](C)(N)[C@H](C)N: +16, 38
CCC/N=C/COC → C=CNCCC.C=O: +12, 54
OCC1C=COC=C1 → C1=CCOC=C1.C=O: +23, 54
NC(=O)C/N=C/CO → C=NCC(N)=O.C=O: +24, 101
O=CC/N=C/CO → C=NCC=O.C=O: +25, 105